Isomers, calculated energies in eV (gas phase, electronic energies; best shapes found; machine-learned potential)

isomer,energy
CC(C)=CCC(=N)Cl,0.00
CC(C)C1CC(Cl)=N1,0.47 ± 0.02
CC(C)=CC/C=N\Cl,1.21 ± 0.02

isomer,energy
C[C@H](F)[C@@](C)(Br)/C=C/N,0.00
C/C(=C\[C@H](N)Br)[C@H](C)F,0.01 ± 0.03
C/C(=C/[C@@H](N)Br)[C@H](C)F,0.06 ± 0.03

isomer,energy
CC(C)=C(C)NC=S,0.00
CC(C)=C(N)CC=S,0.52 ± 0.03
CC(C)=C1CC(S)N1,0.85 ± 0.03
CC(C)C1=[NH+]C([S-])C1,1.63 ± 0.03
CC(C)=C([NH-])CC=[SH+],2.63 ± 0.09

isomer,energy
C=C(CCC=O)C(N)=O,0.00
C=COCC(=C)C(N)=O,0.69 ± 0.03
C=C1C/C(=C(/N)O)CO1,0.93 ± 0.03